Isomers, calculated energies in kcal/mol (gas phase, no zero-point energy; best shapes found; from a machine-learned potential, ±0.6 kcal/mol)

O=C1COC(=O)/C(=C\O)C1 < C#CC(=O)OCC(=O)CO < C#CC1(O)OC/C(=C/O)O1 < C#CC(=O)OCC1(O)CO1
0.0, 45.2, 62.2, 63.6

C=C(C(=O)OCC)C(C)CC < CCO/C(O)=C1\CCCC1C < CCO/C(O)=C1\CC1(C)CC < CCOC1(O)C/C1=C(\C)CC
0.0, 12.7, 41.1, 45.2

CP(S)C1CCC(=O)C1 < O[C@@]12CC[C@@H](C1)P(S)C2 < CP1S[C@@]2(O)CC[C@@H]1C2 < CP(S)C1CC=C(O)C1 < CC(CC=C=O)P(C)S < C=C/C(O)=C\CP(C)S < CP(S)[C@@H]1C[C@]2(O)C[C@H]12
0.0, 0.2, 1.0, 11.8, 22.9, 26.0, 44.3

C/C=C(C)\C(C)=N\C#N < CC1=C(C)N(C#N)C1C < C/C=C1/CC1(C)N=C=N
0.0, 13.0, 30.0